Lowest calculated barriers found (gas phase, electronic energies; products apart; machine-learned potential)

From CNCNP
1. C=N.CNP; Ea = 47.5 ± 0.4 kcal/mol, ΔE 18.6 ± 0.3 kcal/mol
2. C=NP.CN; Ea = 49.4 ± 0.3 kcal/mol, ΔE 22.2 ± 0.3 kcal/mol
3. CNC.N=P; Ea = 64.3 ± 0.3 kcal/mol, ΔE 24.8 ± 0.3 kcal/mol
4. C=NC.NP; Ea = 65.8 ± 0.3 kcal/mol, ΔE 15.1 ± 0.4 kcal/mol
5. C1NCPN1.[H][H]; Ea = 90.2 ± 0.4 kcal/mol, ΔE 13.6 ± 0.3 kcal/mol

* * *

From CC1(C(=O)Br)CS1
1. C=[S+]/C(C)=C(\[O-])Br; Ea = 50.1 ± 0.6 kcal/mol, ΔE 27.9 ± 0.6 kcal/mol
2. C/C(=C/S)C(=O)Br; Ea = 54.8 ± 2.1 kcal/mol, ΔE -0.2 ± 0.5 kcal/mol
3. CC(=C=O)CSBr; Ea = 56.3 ± 0.6 kcal/mol, ΔE 12.5 ± 0.5 kcal/mol
4. CC(C=S)C(=O)Br; Ea = 57.8 ± 0.5 kcal/mol, ΔE 4.1 ± 0.5 kcal/mol
5. C=C(CS)C(=O)Br; Ea = 61.2 ± 2.1 kcal/mol, ΔE 4.2 ± 0.5 kcal/mol
6. CC1=CSC1(O)Br; Ea = 75.1 ± 0.6 kcal/mol, ΔE 20.3 ± 0.5 kcal/mol